Calculated relative energies of isomers, kcal/mol (gas phase, no zero-point energy; best shapes found; machine-learned potential, ±0.5 kcal/mol)

| isomer | energy |
|---|---|
| CO[C@@H]([SiH3])[C@@H](C)O | 0.0 |
| CO[C@H](C)[C@@H](O)[SiH3] | 0.2 |
| CC(CO)OC[SiH3] | 1.1 |

| isomer | energy |
|---|---|
| C[C@H](O)[C@H]1CNCN1 | 0.0 |
| C[C@@H]1OCN[C@@H]1CN | 1.4 |
| C=N[C@H](CN)[C@H](C)O | 8.2 |

| isomer | energy |
|---|---|
| C/C(O)=[NH+]/CO | 0.0 |
| CC(=[NH2+])OCO | 0.6 |
| C/C(O)=[NH+]\CO | 7.8 |
| CC(=O)[NH2+]CO | 16.3 |
| C=C(O)[NH2+]CO | 26.5 |

| isomer | energy |
|---|---|
| C[C@H]1BCC[C@H](S)C1 | 0.0 |
| BCCC(S)/C=C/C | 21.8 |
| BCCC(S)/C=C\C | 22.7 |
| B=C(C)CC(S)CC | 43.6 |